Computed activation energies (gas phase, no zero-point energy; relative to separate molecules)

C=C1NN1CC.CC12C=C1N2
1. CCN1N[C@@]1(C)[C@H]1C2=N[C@]21C; activation energy 96 ± 3 kJ/mol  (addition)
2. CCN1N[C@@]1(C)N1C2=C[C@]21C; activation energy 202 ± 3 kJ/mol  (addition)

CC(=O)NCN.N
1. CC(N)(O)NCN; activation energy 188 ± 2 kJ/mol  (addition)
2. C.NCNC(N)=O; activation energy 344 ± 2 kJ/mol

CC(=O)O.NC(=O)CCC(=O)O
1. CC(=O)OC(N)(O)CCC(=O)O; activation energy 62 ± 4 kJ/mol  (addition)
2. CC(O)(O)OC(=N)CCC(=O)O; activation energy 99 ± 4 kJ/mol  (addition)

C=C[C@@H](S)[C@@H]1C[C@]1(O)S
1. C=C[C@@H](S)[C@H](C)C(O)=S; activation energy 221 ± 3 kJ/mol
2. C=CC(S)CCC(O)=S; activation energy 239 ± 3 kJ/mol
3. C=C[C@@H](S)[C@H](C)C(=O)S; activation energy 311 ± 3 kJ/mol

C#N.CC(=O)NCC(N)=O
1. CC(=O)NCC(=N)OC=N; activation energy 130 ± 3 kJ/mol  (addition)

C=C(Cl)[C@@H](C)[C@@H](O)CC
1. C/C=C(/C)Cl.CCC=O; activation energy 182 ± 3 kJ/mol
2. CC[C@@H]1O[C@@](C)(Cl)[C@H]1C; activation energy 287 ± 3 kJ/mol
3. C=C=C(C)C(O)CC.Cl; activation energy 287 ± 3 kJ/mol  (loss of hydrogen chloride)
4. CC[C@@H]1O[C@](C)(Cl)[C@H]1C; activation energy 288 ± 3 kJ/mol
5. C=C(Cl)/C(C)=C/CC.O; activation energy 293 ± 3 kJ/mol  (loss of water)
6. C=C(Cl)C(C)/C=C/C.O; activation energy 307 ± 3 kJ/mol  (loss of water)
7. CC[C@@H]1OC[C@H](Cl)[C@H]1C; activation energy 330 ± 3 kJ/mol

CC(=O)NC1CC1.CN
1. CNC(C)(O)NC1CC1; activation energy 177 ± 3 kJ/mol  (addition)
2. CNC(C)=O.NC1CC1; activation energy 196 ± 3 kJ/mol

C/C(CC(N)=O)=C1/CO1
1. C/C(CC(=N)O)=C1/CO1; activation energy 197 ± 3 kJ/mol  ([1,3] hydrogen shift)
2. C[C@@]12C[C@]1(N)O[C@]21CO1; activation energy 262 ± 3 kJ/mol
3. CC(/C=C(\N)O)=C1/CO1; activation energy 273 ± 3 kJ/mol  ([1,3] hydrogen shift)
4. CC(C)=C1CO1.N=C=O; activation energy 360 ± 3 kJ/mol  (loss of isocyanic acid)

C=[N+](C)[O-].CCC(N)=O
1. CCC1(N)OCN(C)O1; activation energy 80 ± 3 kJ/mol  ([3+2] cycloaddition)

CC(=O)NC(N)=O.Oc1ccccc1
1. C[C@@](O)(NC(N)=O)[C@H]1C=CC=CC1=O; activation energy 164 ± 4 kJ/mol  (addition)
2. CC(=O)N[C@@](N)(O)[C@H]1C=CC=CC1=O; activation energy 179 ± 4 kJ/mol  (addition)

CC(=O)NC(C)C.CO
1. COC(C)(O)NC(C)C; activation energy 151 ± 3 kJ/mol  (addition)
2. CC(C)N.COC(C)=O; activation energy 172 ± 3 kJ/mol
3. CC(C)NC(C)(O)CO; activation energy 317 ± 3 kJ/mol  (addition)
4. C.COC(=O)NC(C)C; activation energy 327 ± 3 kJ/mol

N[C@@H]1CN[C@@](N)(O)C1
1. NCC(N)CC(N)=O; activation energy 142 ± 2 kJ/mol
2. NC1=NCC(N)C1.O; activation energy 170 ± 2 kJ/mol  (loss of water)
3. N=C1CC(N)CN1.O; activation energy 171 ± 2 kJ/mol  (loss of water)
4. N.NC1CN=C(O)C1; activation energy 231 ± 2 kJ/mol  (loss of ammonia)
5. CC(N)CNC(N)=O; activation energy 254 ± 2 kJ/mol